Lowest calculated barriers found (electronic energies, gas phase; relative to separate molecules; products apart, ions in contact; closed-shell steps only)

product, barrier, reaction energy (kcal/mol)

Start: CC#CN1CO1.O=C1OC2=CON12
CC1=C=NCO[C@]23OC(=O)N2O[C@@H]13	5 ± 1	-119 ± 1


Start: C[C@H](N)[C@@H](C)C1(O)CNC1
CC(=C1CNC1)C(C)N.O	76 ± 1	18 ± 1
CC=N.CCC1(O)CNC1	107 ± 1	21 ± 1


Start: CC(C=N)C=S.OC1OC=NP1
C[C@H](C=N)[C@H](S)[C@H]1N=P[C@H](O)O1	16 ± 1	-18 ± 1
CC(C=N)C[S-].OC1OC=[N+]=P1	33 ± 1	22 ± 2


Start: O=N[C@]1(F)C(=O)P2CC[C@@H]21
O=C=PCC/C=C(/F)N=O	29 ± 2	-6 ± 1
O=C(/C(F)=N\O)P1C=CC1	35 ± 1	-12 ± 1
O=C(/C(F)=N/O)P1C=CC1	48 ± 1	-16 ± 1
O=N[C@@]1(F)[C@H]2CCC(=O)P21	54 ± 2	-17 ± 1
O=NC1=CCCP(F)C1=O	55 ± 1	-39 ± 1


Start: CC#CP1C(=O)N2PC21
CC#C/P=C/PN=C=O	32 ± 1	-27 ± 1
CC1=C=PC(N=C=O)P1	42 ± 1	2 ± 1
CC#CP(C=O)C1N=P1	43 ± 1	14 ± 1
C1=[PH]=N1.CC#CP=C=O	48 ± 1	29 ± 1
CC#CP12=PC1NC2=O	61 ± 1	14 ± 1


Start: CC1=C=CC(F)NN1
C#CC(C)=N.N=CF	25 ± 1	-19 ± 1
CC1=C=CC=NN1.F	36 ± 1	-10 ± 1
CC#CCC(F)N=N	45 ± 1	-11 ± 1
CC1=C2CC(F)NN12	72 ± 1	13 ± 1


Start: CNC[BH2-]/[N+](C)=N/CCS
CNC[BH-]1N(CCS)[NH+]1C	41 ± 1	-25 ± 1


Start: C=C=C(C)C(N)(N)ON
C=C=C(C)C(=N)N.NO	41 ± 1	8 ± 1
C=C=C(C)C(=N)ON.N	58 ± 1	8 ± 1